Calculated reactions, lowest barriers found (gas phase, electronic energies; relative to separate molecules; products apart, ions in contact; closed-shell steps only; machine-learned potential)

reaction, reaction energy, barrier (kcal/mol)
Cc1cc(=S)n(Br)s1.Nc1conn1>>CC1=C[C@@](S)([C@@H]2ON=NC2=N)N(Br)S1  +13.2 ± 1.0  31.4 ± 1.0
Cc1cc(=S)n(Br)s1.Nc1conn1>>CC1=CC(S)(Nc2conn2)N(Br)S1  +3.9 ± 1.0  37.1 ± 1.0
Cc1cc(=S)n(Br)s1.Nc1conn1>>C[C@@]1([C@@H]2ON=NC2=N)CC(=S)N(Br)S1  -0.9 ± 1.0  45.0 ± 1.0
Cc1cc(=S)n(Br)s1.Nc1conn1>>C[C@@]1([C@H]2ON=NC2=N)CC(=S)N(Br)S1  -1.5 ± 1.0  45.7 ± 1.0
Cc1cc(=S)n(Br)s1.Nc1conn1>>CC1(Nc2conn2)CC(=S)N(Br)S1  -6.1 ± 1.0  53.0 ± 1.0
Cc1cc(=S)n(Br)s1.Nc1conn1>>C[C@@]12C=C(S[C@@H]3ON=N[C@@]31N)N(Br)S2  +42.4 ± 1.0  53.5 ± 1.1
Cc1cc(=S)n(Br)s1.Nc1conn1>>C=C1SN(Br)C(=S)C1N1NC(N)=CO1  +38.6 ± 1.0  55.7 ± 1.0
NS[C@@H]1CCC[C@@H]1Br>>N[S+]1C2CCCC21.[Br-]  +25.3 ± 0.6  38.5 ± 0.6
NS[C@@H]1CCC[C@@H]1Br>>NSC1(Br)CCCC1  -1.6 ± 0.6  47.7 ± 0.6
NS[C@@H]1CCC[C@@H]1Br>>Br.NSC1C=CCC1  +19.2 ± 0.6  50.8 ± 0.6
NS[C@@H]1CCC[C@@H]1Br>>N.S=C1CCCC1Br  +5.6 ± 0.6  55.5 ± 0.6
C[C@@]1(C(=O)F)O[C@H]1C=N>>C=C(O/C=C\N)C(=O)F  -1.4 ± 0.6  45.6 ± 0.6
C[C@@]1(C(=O)F)O[C@H]1C=N>>CC(C=N)(C=O)C(=O)F  -16.6 ± 0.6  54.6 ± 2.1
C[C@@]1(C(=O)F)O[C@H]1C=N>>C=C(C(=O)F)C(O)C=N  -14.4 ± 0.6  68.4 ± 0.7
C[C@@]1(C(=O)F)O[C@H]1C=N>>CC(O)(C=C=N)C(=O)F  -5.8 ± 0.6  81.2 ± 0.7
O=C1C[C@@H]2COC[C@@H]2[C@H](Cl)S1>>O=CC[C@@H]1COC[C@@H]1C(=S)Cl  +23.6 ± 0.8  67.5 ± 0.8
C=C([O-])C1CO1>>O=C1CC1C[O-]  +17.1 ± 0.2  37.2 ± 0.2
C=C([O-])C1CO1>>C=C=O.C=C[O-]  -4.7 ± 0.3  43.8 ± 2.0
C=C([O-])C1CO1>>CC(=O)C1[CH-]O1  +25.0 ± 0.2  44.5 ± 0.2
C=C([O-])C1CO1>>O=C1CCC1[O-]  -6.7 ± 0.2  45.4 ± 0.5
C=C([O-])C1CO1>>C=C(O)[C-]1CO1  +34.7 ± 0.2  48.3 ± 0.2
C=C([O-])C1CO1>>C=CC(=O)C[O-]  -6.2 ± 0.2  57.1 ± 2.0
C=C([O-])C1CO1>>C/C([O-])=C1\CO1  +16.5 ± 0.3  60.4 ± 0.2
C#CC(C)OC(=O)CC>>CC=C=COC(=O)CC  +0.9 ± 0.4  43.8 ± 0.4
C#CC(C)OC(=O)CC>>C#CC=C.CCC(=O)O  +13.2 ± 0.4  68.8 ± 0.4
C#CC(C)OC(=O)CC>>C#CC(C)O/C(O)=C\C  +27.9 ± 0.4  74.8 ± 0.4
C#CC(C)OC(=O)CC>>C#CC(C)O.CC=C=O  +40.7 ± 0.4  76.9 ± 0.4
C#CC(C)OC(=O)CC>>C#CC=O.CCC(C)=O  +27.8 ± 0.4  94.3 ± 0.4
C#CC(C)OC(=O)CC>>CCC1(O)C=C=C(C)O1  +39.9 ± 0.4  96.0 ± 2.0